Calculated barriers (gas phase, electronic energies; closed-shell steps only; from a machine-learned potential)

reaction, barrier (kJ/mol)
CC/C=C/c1cccc(CC(=O)O)c1>>CC/C=C/c1cccc(C)c1.O=C=O  311 ± 2
C=Cc1cccc(OC(F)(F)F)c1>>FC(F)(F)OC1=CC2=CCC2C=C1  258 ± 4
C/C=C\c1cccc(CC)c1>>C=C/C=C1/C=CC=C(CC)C1  213 ± 2
O=C(O)Cc1cccc(/C=C\O)c1>>O=C/C=C1/C=CC=C(CC(=O)O)C1  157 ± 2
O=C(O)Cc1cccc(/C=C\O)c1>>O=CCc1cccc(CC(=O)O)c1  278 ± 2
N/C=C\c1ccccc1>>N=C/C=C1/C=CC=CC1  185 ± 3
N/C=C\c1ccccc1>>N=C[C@H]1[C@@H]2C=CC=C[C@H]12  330 ± 9
C(=C\[C@H]1CO1)/c1cccc([C@H]2CO2)c1>>O=C/C=C\Cc1cccc(C2CO2)c1  208 ± 9
C(=C\[C@H]1CO1)/c1cccc([C@H]2CO2)c1>>CC(=O)/C=C/c1cccc(C2CO2)c1  267 ± 9